[R]CC#N with hydroxyborane: calculated barriers for 8 substituents R (gas phase, electronic energies; relative to separate molecules; lowest routes found; from a machine-learned potential, ±0.5 kcal/mol)

R = ethyl: BO.CCCC#N → BN=C(O)CCC

| R | barrier (kcal/mol) | reaction energy (kcal/mol) |
|---|---|---|
| dimethylamino | 28.6 | -2.3 |
| ethyl | 28.7 | -0.1 |
| trifluoromethyl | 28.8 | -2.5 |
| fluoromethyl | 28.9 | -0.9 |
| H | 29.3 | +3.7 |
| dimethylphosphino | 29.4 | +0.9 |
| amino | 29.4 | -1.4 |
| isopropyl | 30.9 | 0.0 |